Lowest calculated barriers found (gas phase, electronic energies; relative to separate molecules; products apart, ions in contact; from a machine-learned potential)

reaction, barrier, reaction energy (kJ/mol)
COC#COCO >> C=O.COC=C=O  106 ± 1  -54 ± 1
COC#COCO >> COC(=C=O)CO  189 ± 1  -146 ± 1
COC#COCO >> C=O.COC#CO  209 ± 1  69 ± 1
COC#COCO >> CO/C=C/OC=O  220 ± 1  -231 ± 1
C/N=C(\O)C=S.CN/N=C(/C)F >> C/[NH+]=N/C(C)(F)N(C)/C(O)=C\[S-]  111 ± 4  92 ± 4
C/N=C(\O)C=S.CN/N=C(/C)F >> C/N=C(\[O-])C=S.C/[NH+]=N/C(C)F  160 ± 4  128 ± 4